Loss of water, calculated reaction energy and barrier (electronic energies, gas phase; products apart; closed-shell steps only; machine-learned potential)

reaction energy, barrier in eV
CC(O)(O)CCOC1(O)CO1 | C/C(O)=C/COC1(O)CO1.O | 0.85 ± 0.02 | 3.15 ± 0.02
CC(O)(O)CCOC1(O)CO1 | CC(=O)CCOC1(O)CO1.O | 0.51 ± 0.02 | 1.97 ± 0.02
C/C=N/[C@](C)(O)[C@H](F)ON | C/C=N/C(C)=C(\F)ON.O | 1.03 ± 0.03 | 3.77 ± 0.03
O/N=C(\O)CCS | O.O/N=C1/CCS1 | 0.81 ± 0.02 | 2.91 ± 0.02
COC(C)N(O)C(=O)C=O | CO/C(C)=N/C(=O)C=O.O | -1.44 ± 0.03 | 3.22 ± 0.03
CC1=C(CO)C[SiH](N)[SiH2]1 | C=C1C[SiH](N)[SiH]=C1C.O | 0.88 ± 0.03 | 3.68 ± 0.03
C[C@@H](CO)[C@H](C)NO | C=C(C)C(C)NO.O | 0.50 ± 0.02 | 3.21 ± 0.02
C/C(O)=C\C(C)(C)O | C=C(O)C=C(C)C.O | 0.53 ± 0.01 | 2.66 ± 0.02
C=C1CC/C1=C(\N)O | C=C1CCC1=C=N.O | 1.14 ± 0.02 | 2.79 ± 0.02
C=N/C(Cl)=N\[C@H]1N[C@]1(O)CBr | C=N/C(Cl)=N\C1N=C1CBr.O | 0.98 ± 0.03 | 2.64 ± 0.03
C[C@H]1P[C@]1(O)P | CC1PC1=P.O | 0.61 ± 0.02 | 2.47 ± 0.02
C[C@]1(O)CNC=C[C@]1(F)N=O | CC1=CNC=CC1(F)N=O.O | 0.21 ± 0.03 | 3.08 ± 0.03
C[C@H]1C[C@@](C)(CF)[C@@H](O)P1 | C[C@H]1C[C@@](C)(CF)C=P1.O | 0.33 ± 0.03 | 2.51 ± 0.03
CC1=C(CO)C[SiH](N)[SiH2]1 | C=C1C[SiH](N)[SiH2]C1=C.O | 0.49 ± 0.03 | 2.91 ± 0.03
C=C[C@](C)(O)[C@@H](O)COCCl | C=CC(C)(O)/C=C/OCCl.O | 0.73 ± 0.03 | 3.31 ± 0.03